[1,5] hydrogen shift, calculated (gas phase, no zero-point energy; closed-shell steps only; from a machine-learned potential)

barrier, reaction energy in kJ/mol
N/C=C1\C(=S)PC1Cl | N=CC1=C(S)PC1Cl | 60 ± 2 | 43 ± 2
O=C(O)C1=C(O)C1 | O=C1CC1=C(O)O | 83 ± 1 | 31 ± 1
S/C=C\c1ccco1 | S=C/C=C1\CC=CO1 | 114 ± 2 | 44 ± 2
C#C/C=C\S | C=C=CC=S | 126 ± 1 | -8 ± 2
CN1NC/C(=C\C=O)C1CN | CN1NC=C(/C=C\O)C1CN | 143 ± 3 | 12 ± 3
S/C=C\c1ccncc1 | S=C/C=C1/C=CN=CC1 | 143 ± 3 | 98 ± 3
N#Cc1ccc(/C=C\S)cc1 | N#CC1=CC/C(=C\C=S)C=C1 | 148 ± 3 | 106 ± 3
N=C=C=C(F)/C(C#CO)=N\N | N=C=C=C(F)C(=C=C=O)NN | 163 ± 3 | -99 ± 3
C=C(NC)/C(O)=C\C | C=C/C(O)=C(\C)NC | 165 ± 2 | 0 ± 2
C=C(S)NC(C)(C)/C=C\S | C=C([S-])NC(C)(C)CC=[SH+] | 177 ± 9 | 158 ± 9
CC1=C(C=N)CN1C | C=C1/C(=C\N)CN1C | 192 ± 2 | 5 ± 2
C/C(CBr)=C(/C)N=C=S | C=C(CBr)/C(C)=N\C=S | 206 ± 3 | 94 ± 3
C=C1N=CCN1C | Cc1nccn1C | 281 ± 2 | -109 ± 2
Cc1c[nH]c(=O)c(C)n1 | CC1=NC(C)C(=O)N=C1 | 301 ± 3 | 99 ± 3
C=C(C)C1=C([SiH2]C)CCS1 | C[SiH2]C1=CCSC1=C(C)C | 344 ± 3 | -10 ± 3